Calculated reaction path (gas phase, electronic energies; ±0.6 kcal/mol)

C=C(Cl)NP(=[NH2+])=C([O-])NS → C/C(Cl)=[NH+]\P(N)/C([O-])=N/S ([1,6] hydrogen shift)

17
reactant, positions in Å
C -0.05 1.81 1.77
C 0.28 0.52 1.91
Cl 1.49 0.06 3.06
N -0.25 -0.56 1.23
P -1.40 -0.39 -0.04
N -1.79 -2.00 -0.30
C -0.18 -0.29 -1.48
O -0.17 -1.11 -2.37
N 0.66 0.78 -1.41
S 1.84 1.11 -2.59
H -0.82 2.11 1.06
H 0.38 2.55 2.41
H 0.30 -1.41 1.28
H -2.77 -2.22 -0.23
H -1.38 -2.38 -1.15
H 0.68 1.33 -0.57
H 2.75 0.19 -2.22

17
transition state, 26 kcal/mol above the reactant
C 0.19 1.77 1.29
C 0.36 0.45 1.77
Cl 1.65 0.08 2.84
N -0.31 -0.56 1.28
P -1.50 -0.42 -0.08
N -1.70 -2.05 -0.33
C -0.13 -0.19 -1.36
O 0.15 -1.14 -2.10
N 0.43 1.01 -1.27
S 1.80 1.30 -2.26
H -0.86 2.04 1.16
H 0.78 2.53 1.79
H -0.05 -1.50 1.57
H -2.65 -2.39 -0.35
H -1.13 -2.39 -1.10
H 0.45 1.56 0.04
H 2.09 0.02 -2.55

17
product, 18 kcal/mol relative to the reactant
C 0.14 1.91 1.44
C 0.46 0.50 1.72
Cl 1.73 0.16 2.81
N -0.14 -0.48 1.15
P -1.45 -0.40 -0.18
N -1.73 -2.03 -0.25
C -0.12 -0.35 -1.50
O 0.16 -1.43 -2.07
N 0.38 0.85 -1.53
S 1.73 1.07 -2.55
H -0.89 2.01 1.12
H 0.34 2.53 2.31
H 0.18 -1.42 1.37
H -2.65 -2.38 -0.09
H -1.20 -2.46 -1.01
H 0.76 2.23 0.60
H 1.85 -0.19 -3.00

Bond lengths, start to saddle to product (Å; atoms in order): N9–H16 1.01, 1.43, 2.56; C1–H16 2.49, 1.29, 1.09


C[C@@H](S)[C@@](C)(O)[SiH2]N → C[C@@H](S)[C@@]1(C)O[Si@@H]1N.[H][H] (loss of hydrogen)

21
reactant, positions in Å
C 1.76 -0.12 1.45
C 1.23 -0.57 0.10
S 1.72 -2.33 -0.06
C -0.28 -0.32 -0.09
C -0.77 -0.85 -1.42
O -1.08 -1.00 0.91
Si -0.73 1.53 0.10
N -2.33 1.76 -0.48
H 1.32 -0.69 2.26
H 1.56 0.94 1.62
H 2.84 -0.27 1.50
H 1.74 -0.02 -0.69
H 1.52 -2.46 -1.37
H -0.19 -0.44 -2.24
H -0.69 -1.94 -1.43
H -1.82 -0.58 -1.58
H -0.79 -0.71 1.78
H -0.57 1.84 1.54
H 0.15 2.42 -0.68
H -3.09 1.25 -0.07
H -2.63 2.67 -0.79

21
transition state, 52 kcal/mol above the reactant
C 1.92 -0.02 1.20
C 1.33 -0.63 -0.06
S 1.54 -2.45 0.11
C -0.11 -0.23 -0.36
C -0.64 -0.82 -1.64
O -1.09 -0.53 0.74
Si -0.95 1.26 0.30
N -2.55 1.59 -0.09
H 1.41 -0.40 2.09
H 1.83 1.06 1.18
H 2.97 -0.28 1.28
H 1.92 -0.32 -0.92
H 1.38 -2.76 -1.18
H 0.04 -0.62 -2.47
H -0.75 -1.90 -1.52
H -1.62 -0.41 -1.90
H -0.71 0.33 1.74
H -0.56 1.21 1.99
H -0.33 2.61 0.26
H -3.27 0.89 -0.06
H -2.88 2.51 -0.31

21
product, 11 kcal/mol relative to the reactant
C 1.99 0.33 0.72
C 1.33 -0.53 -0.35
S 1.67 -2.27 0.11
C -0.14 -0.25 -0.55
C -0.81 -1.11 -1.59
O -0.92 -0.30 0.76
Si -1.02 1.20 0.10
N -2.51 1.74 -0.49
H 1.53 0.13 1.69
H 1.87 1.38 0.49
H 3.05 0.10 0.79
H 1.83 -0.35 -1.31
H 1.44 -2.82 -1.09
H -0.25 -1.07 -2.53
H -0.85 -2.14 -1.25
H -1.83 -0.78 -1.80
H -0.61 0.14 3.28
H -0.53 0.50 3.92
H -0.40 2.33 0.79
H -3.18 1.15 -0.95
H -2.81 2.69 -0.39

Changing bonds at start, saddle and product (Å; atoms numbered as listed): O6–H17 0.96, 1.36, 2.57; Si7–H18 1.48, 1.74, 3.92; O6–Si7 2.67, 1.84, 1.64; H17–H18 2.57, 0.93, 0.74


CCC#C[SiH]1CC=CC1 → CCC1=C[Si]12CC=CC2

21
reactant, positions in Å
C -0.06 1.74 -3.29
C -0.25 0.23 -3.21
C 0.02 -0.29 -1.87
C 0.25 -0.70 -0.75
Si 0.54 -1.30 0.94
C 1.31 0.02 2.04
C 0.14 0.40 2.93
C -0.99 -0.32 2.87
C -1.06 -1.48 1.90
H 0.97 2.01 -3.06
H -0.70 2.25 -2.57
H -0.30 2.11 -4.28
H 0.40 -0.27 -3.93
H -1.28 -0.03 -3.48
H 1.34 -2.54 0.86
H 2.14 -0.36 2.63
H 1.68 0.88 1.48
H 0.24 1.23 3.62
H -1.83 -0.08 3.50
H -1.95 -1.41 1.26
H -1.13 -2.43 2.43

21
transition state, 77 kcal/mol above the reactant
C 0.02 1.88 -2.30
C -0.28 0.44 -2.74
C 0.05 -0.49 -1.67
C 0.31 -1.13 -0.66
Si 0.82 -1.89 1.15
C 1.35 -0.15 1.74
C 0.03 0.48 2.11
C -1.08 -0.27 2.13
C -0.97 -1.74 1.79
H 1.09 1.99 -2.10
H -0.52 2.12 -1.38
H -0.27 2.59 -3.07
H 0.28 0.19 -3.64
H -1.34 0.34 -2.98
H 0.99 -2.18 -0.46
H 2.01 -0.21 2.61
H 1.88 0.42 0.97
H -0.01 1.54 2.37
H -2.03 0.15 2.41
H -1.71 -2.04 1.05
H -1.12 -2.36 2.67

21
product, 9 kcal/mol relative to the reactant
C 0.66 1.26 -2.75
C 0.06 -0.13 -2.63
C 0.20 -0.67 -1.25
C 0.78 -1.74 -0.68
Si 0.02 -0.67 0.55
C 0.87 0.46 1.78
C -0.21 0.67 2.82
C -1.36 -0.01 2.71
C -1.54 -0.97 1.55
H 1.73 1.24 -2.53
H 0.20 1.94 -2.04
H 0.52 1.67 -3.75
H 0.53 -0.81 -3.34
H -1.00 -0.09 -2.88
H 1.32 -2.59 -1.08
H 1.76 0.00 2.23
H 1.20 1.41 1.34
H -0.05 1.36 3.64
H -2.15 0.11 3.44
H -2.45 -0.76 0.99
H -1.61 -2.00 1.90

Changing bonds at start, saddle and product (Å; atoms numbered as listed): Si5–H15 1.48, 1.65, 2.83; C3–Si5 3.03, 3.24, 1.81; C4–H15 2.68, 1.27, 1.08